Calculated reactions (electronic energies, gas phase; from a machine-learned potential)

COC(=C=N)N(C)SC
  C/N=C(\C=N)OC.C=S   barrier 28 ± 1 kcal/mol
  C/N=C(\C#N)OC.CS   barrier 41 ± 2 kcal/mol
  C=O.CSN(C)C#CN   barrier 56 ± 1 kcal/mol
  CO/C(=N\SC)C(C)=N   barrier 65 ± 1 kcal/mol